Isomers by computed energy, kcal/mol (gas phase, electronic energies; best shapes found; ±0.8 kcal/mol)

CN(C)C(CC(=O)O)C(=O)O < CN(C)C1CC(=O)OC1(O)O < CN(C)C1CC(O)(O)OC1=O < CN(C)C(CC(=O)O)=C(O)O
0.0, 6.8, 10.8, 20.3